Easiest reactions found, calculated (gas phase, no zero-point energy; relative to separate molecules; closed-shell steps only; machine-learned potential, ±4 kJ/mol)

# C=Cc1ccco1.NO
  CC(NO)c1ccco1   Ea = 221 kJ/mol, ΔE -80 kJ/mol
  NOCCc1ccco1   Ea = 227 kJ/mol, ΔE -58 kJ/mol
  C=CC1(NO)CC=CO1   Ea = 250 kJ/mol, ΔE -3 kJ/mol
  C=CC1=CCC(NO)O1   Ea = 253 kJ/mol, ΔE -35 kJ/mol
  C=C[C@@H]1OC=C[C@H]1ON   Ea = 264 kJ/mol, ΔE 20 kJ/mol

---

# O=Cc1ccco1.c1c[nH]cn1
  O=C[C@@]12C=C[C@@H](O1)[C@@H]1N=CN[C@@H]12   Ea = 136 kJ/mol, ΔE 39 kJ/mol
  O=CC1=CC[C@@H]([C@@H]2C=NC=N2)O1   Ea = 221 kJ/mol, ΔE 38 kJ/mol
  O=C[C@@H]1OC=C[C@H]1[C@H]1C=NC=N1   Ea = 226 kJ/mol, ΔE 57 kJ/mol
  O=CC1(c2ncc[nH]2)C=CCO1   Ea = 235 kJ/mol, ΔE -15 kJ/mol
  O=Cc1occc1C1C=NCN1   Ea = 235 kJ/mol, ΔE 25 kJ/mol
  O=C(c1ccco1)C1C=NCN1   Ea = 241 kJ/mol, ΔE -4 kJ/mol
  O=CC1(c2c[nH]cn2)C=CCO1   Ea = 246 kJ/mol, ΔE -9 kJ/mol
  O=Cc1cc(C2N=CCN2)co1   Ea = 264 kJ/mol, ΔE 15 kJ/mol
  O=CC1=CC[C@@H]([C@H]2N=C=CN2)O1   Ea = 427 kJ/mol, ΔE 293 kJ/mol

---

# OCCc1ccco1.c1c[nH]cn1
  OCC[C@@]12OC=C[C@@H]1[C@@H]1N=C[C@H]2N1   Ea = 166 kJ/mol, ΔE 42 kJ/mol
  OCCC1=CC[C@@H]([C@@H]2C=NC=N2)O1   Ea = 211 kJ/mol, ΔE 33 kJ/mol
  OCC[C@@]1([C@H]2C=NC=N2)CC=CO1   Ea = 219 kJ/mol, ΔE 32 kJ/mol
  OCCc1cc(C2C=NCN2)co1   Ea = 280 kJ/mol, ΔE 24 kJ/mol

---

# c1c[nH]cn1.c1ccoc1
  C1=C[C@@H]2[C@H](O1)[C@H]1N=C[C@@H]2N1   Ea = 136 kJ/mol, ΔE 40 kJ/mol
  C1=C[C@H]2O[C@@H]1[C@@H]1N=CN[C@@H]12   Ea = 143 kJ/mol, ΔE 22 kJ/mol
  C1=CN2[C@@H]3C=C[C@@H](O3)[C@@H]2N1   Ea = 182 kJ/mol, ΔE 114 kJ/mol
  C1=CC(c2cnc[nH]2)OC1   Ea = 222 kJ/mol, ΔE -20 kJ/mol
  C1=CC(n2ccnc2)OC1   Ea = 230 kJ/mol, ΔE -11 kJ/mol
  C1=CC(c2c[nH]cn2)OC1   Ea = 243 kJ/mol, ΔE -24 kJ/mol
  C1=NC(c2ccoc2)NC1   Ea = 258 kJ/mol, ΔE 15 kJ/mol

---

# c1c[nH]cn1.c1coc(C2CC2)c1
  C1=C[C@@]2(C3CC3)O[C@@H]1[C@@H]1N=CN[C@@H]12   Ea = 139 kJ/mol, ΔE 17 kJ/mol
  C1=C[C@@H]([C@H]2CN=CN2)C(=C2CC2)O1   Ea = 257 kJ/mol, ΔE 95 kJ/mol
  C1=NCNC1c1coc(C2CC2)c1   Ea = 276 kJ/mol, ΔE 22 kJ/mol
  C1=NCNC1c1ccoc1C1CC1   Ea = 300 kJ/mol, ΔE 17 kJ/mol

---

# C=CC(=C)C.O=C(O)c1ccco1
  C=C[C@@]1(C)C[C@]2(C(=O)O)C=C[C@H]1O2   Ea = 114 kJ/mol, ΔE -22 kJ/mol